Calculated reactions (electronic energies, gas phase; closed-shell steps only; machine-learned potential)

CSC(C)=C=O
→ C=S.CC#CO: Ea = 63.9 ± 0.4 kcal/mol
→ C=C(C=O)SC: Ea = 67.3 ± 0.5 kcal/mol  ([1,3] hydrogen shift)
→ C=S.CC=C=O: Ea = 70.2 ± 0.4 kcal/mol
→ CC1(C)SC1=O: Ea = 72.0 ± 0.5 kcal/mol

* * *

CN(C)C(=C=O)Cc1ccc(F)cc1
→ CN(C)/C(C=O)=C\c1ccc(F)cc1: Ea = 51.6 ± 1.0 kcal/mol  ([1,3] hydrogen shift)
→ C=NC.OC#CCc1ccc(F)cc1: Ea = 62.8 ± 1.0 kcal/mol

* * *

CS(=O)(=O)CC(=C=O)CC#N
→ C=S1(=O)CC(CC#N)C(=O)O1: Ea = 54.9 ± 0.8 kcal/mol
→ CS(=O)(=O)C/C(C=O)=C\C#N: Ea = 71.7 ± 0.8 kcal/mol
→ N#CCC1(C=O)CS(=O)(=O)C1: Ea = 71.8 ± 2.1 kcal/mol
→ CS1(=O)=CC(CC#N)C(=O)O1: Ea = 74.5 ± 0.8 kcal/mol
→ CS(=O)(=O)/C=C(/C=O)CC#N: Ea = 75.5 ± 0.8 kcal/mol  ([1,3] hydrogen shift)